Substituent effects on [R]COC(=O)OC with bromide (substitution at carbon), calculated (electronic energies, gas phase; relative to the pair in contact; products in contact; lowest routes found; from a machine-learned potential, ±0.03 eV)

R = fluoro: COC(=O)OCF.[Br-] → COC(=O)[O-].FCBr

| R | barrier relative to R = H (eV) | reaction energy (eV) |
|---|---|---|
| cyano | -0.06 | +0.29 |
| H | 0.00 | +0.47 |
| isopropenyl | +0.07 | +0.53 |
| acetyl | +0.12 | +0.51 |
| methoxycarbonyl | +0.17 | +0.42 |
| trifluoromethoxy | +0.18 | +0.54 |
| fluoro | +0.25 | +0.65 |
| propargyl | +0.25 | +0.51 |
(R = H: 0.95 eV)